Computed reactions, easiest found (electronic energies, gas phase; reactants and products apart; closed-shell steps only; machine-learned potential)

# CCOCCO.CCOON=O
→ CC(N=O)OCCO.CCOO: energy change -3.3 ± 0.8 kcal/mol; barrier 55.9 ± 1.0 kcal/mol
# C/[S+]=C(/COC(C)=O)OC(C)=O
→ CS/C(=C/OC(C)=O)OC(C)=[OH+]: energy change 11.4 ± 0.8 kcal/mol; barrier 33.4 ± 0.8 kcal/mol  ([1,5] hydrogen shift)
→ C/[S+]=C(/COC(C)=O)OC1CO1: energy change 36.2 ± 0.8 kcal/mol; barrier 95.0 ± 2.2 kcal/mol
# C[C@]1(O)O[C@H](F)[C@H]1C=O
→ CC(=O)OC(F)/C=C\O: energy change -15.0 ± 0.6 kcal/mol; barrier 23.8 ± 0.6 kcal/mol
→ C/C(O)=C/C=O.O=CF: energy change -7.9 ± 0.6 kcal/mol; barrier 43.4 ± 0.6 kcal/mol  (retro-[2+2] cycloaddition)
→ CC(=O)[C@H](C=O)[C@H](O)F: energy change -12.2 ± 0.6 kcal/mol; barrier 44.4 ± 0.6 kcal/mol
→ CC(=O)O.O=C/C=C/F: energy change -1.9 ± 0.6 kcal/mol; barrier 50.0 ± 0.6 kcal/mol  (retro-[2+2] cycloaddition)
→ CC1(O)OC=C1C=O.F: energy change 24.1 ± 0.6 kcal/mol; barrier 58.5 ± 0.6 kcal/mol  (loss of hydrogen fluoride)
# CCNNCC.FC12CN1CP2
→ CCNN(CC)CPC1(F)CN1: energy change -24.7 ± 0.8 kcal/mol; barrier 58.3 ± 0.8 kcal/mol
# CC(=S)/C(ON(C)C)=C(\O)F
→ C/C(S)=C(\ON(C)C)C(=O)F: energy change -8.4 ± 0.8 kcal/mol; barrier 1.3 ± 0.8 kcal/mol  ([1,5] hydrogen shift)
→ CC(=S)C(=O)C(O)(F)N(C)C: energy change -35.4 ± 0.8 kcal/mol; barrier 28.3 ± 2.1 kcal/mol  ([1,3] shift of a group)
→ C=NC.CC(=S)C(=O)C(O)F: energy change -15.6 ± 0.8 kcal/mol; barrier 31.7 ± 0.8 kcal/mol
→ CC1=C(ON(C)C)C(O)(F)S1: energy change 10.2 ± 0.8 kcal/mol; barrier 36.6 ± 0.8 kcal/mol  (ring closure (ring of 4))
→ CC(=S)C(=C=O)ON(C)C.F: energy change 18.8 ± 0.8 kcal/mol; barrier 63.6 ± 0.8 kcal/mol  (loss of hydrogen fluoride)
→ CC(=S)C(ON(C)C)C(=O)F: energy change -7.2 ± 0.8 kcal/mol; barrier 67.9 ± 0.8 kcal/mol  ([1,3] hydrogen shift)
→ C.CN(C)OC(=C=S)C(=O)F: energy change 19.4 ± 0.8 kcal/mol; barrier 69.5 ± 0.8 kcal/mol  (loss of methane)
# C=C1S[C@H](C)[C@]1(Cl)NCF
→ C=C1SC(C)/C1=N/CF.Cl: energy change 13.9 ± 0.7 kcal/mol; barrier 27.6 ± 0.7 kcal/mol  (loss of hydrogen chloride)
→ C=N[C@]1(Cl)C(=C)S[C@@H]1C.F: energy change 14.8 ± 0.7 kcal/mol; barrier 46.0 ± 0.7 kcal/mol  (loss of hydrogen fluoride)
→ CC1=C(Cl)C(C)S1.N=CF: energy change 11.5 ± 0.7 kcal/mol; barrier 61.7 ± 0.7 kcal/mol
# CC1N=C1Br.Clc1coc(Cl)n1
→ C[C@H]1N2[C@]1(Br)[C@@H]1O[C@@]2(Cl)N=C1Cl: energy change -16.8 ± 0.8 kcal/mol; barrier 16.5 ± 0.8 kcal/mol  ([4+2] cycloaddition)
→ C[C@H]1C(Br)=N[C@H]2O[C@]1(Cl)N=C2Cl: energy change -51.6 ± 0.8 kcal/mol; barrier 30.6 ± 2.2 kcal/mol
→ CC1=C(Br)N1[C@H]1OC(Cl)=N[C@@H]1Cl: energy change 13.1 ± 0.8 kcal/mol; barrier 44.4 ± 0.9 kcal/mol  (addition)
→ CC1=C(Br)N1C1(Cl)NC(Cl)=CO1: energy change 24.5 ± 0.8 kcal/mol; barrier 46.9 ± 0.8 kcal/mol  (addition)
# C1=N[C@H]2C[C@@H]1O2.N=CC(N)Cl
→ N=C[C@@H](Cl)N[C@H]1N[C@H]2C[C@@H]1O2: energy change -24.7 ± 0.8 kcal/mol; barrier 44.7 ± 0.8 kcal/mol  (addition)
# [BH3-]C(C=[OH+])CC=C
→ BC(CO)CC=C: energy change -14.2 ± 0.5 kcal/mol; barrier 2.1 ± 0.5 kcal/mol  ([1,3] hydrogen shift)
→ B.O[C@H]1C[C@@H]2C[C@@H]21: energy change 27.5 ± 0.5 kcal/mol; barrier 50.7 ± 0.5 kcal/mol
→ B.C[C@H]1C[C@@H]1C=O: energy change 7.1 ± 0.5 kcal/mol; barrier 51.0 ± 0.5 kcal/mol
→ B.C=CCCC=O: energy change 5.9 ± 0.5 kcal/mol; barrier 62.6 ± 0.5 kcal/mol
# C=C/C(F)=N\[SiH3]
→ C/C=C(/F)N=[SiH2]: energy change 19.8 ± 0.4 kcal/mol; barrier 34.9 ± 0.4 kcal/mol  ([1,5] hydrogen shift)
# C[C@H]1[C@H](C)N1N.O/C=C\CBr
→ C[C@H]1[C@H](C)N1N[C@@H](CO)CBr: energy change -19.7 ± 0.8 kcal/mol; barrier 57.1 ± 0.8 kcal/mol  (addition)
# CC(F)C(Cl)=C=C=C=NO
→ CC(F)C(Cl)=C=CC#[N+][O-]: energy change -12.8 ± 0.7 kcal/mol; barrier 55.8 ± 0.8 kcal/mol  ([1,4] hydrogen shift)
→ CC(F)C(Cl)=C=C=CN=O: energy change 0.6 ± 0.7 kcal/mol; barrier 56.7 ± 0.8 kcal/mol  ([1,3] hydrogen shift)
→ O/N=C/C#C[C@]1(Cl)C[C@@H]1F: energy change -6.9 ± 0.7 kcal/mol; barrier 67.2 ± 0.7 kcal/mol